Easiest reactions found, calculated (gas phase, no zero-point energy; reactants and products apart; closed-shell steps only; machine-learned potential)

**CNNC(C)=S.NSCC1=CC1**
* CNN(C(C)=S)[C@H]1C[C@@H]1CSN, energy change -41 ± 1 kcal/mol   Ea = 58 ± 1 kcal/mol  (addition)

**CC(C)CNCN**
* C=N.CC(C)CN, energy change 19 ± 1 kcal/mol   Ea = 56 ± 1 kcal/mol
* C=NCC(C)C.N, energy change 11 ± 1 kcal/mol   Ea = 60 ± 1 kcal/mol  (loss of ammonia)
* C=NCN.CCC, energy change 20 ± 1 kcal/mol   Ea = 103 ± 1 kcal/mol

**CC1CN(C(S)Br)C1**
* Br.CC1CN(C=S)C1, energy change 4 ± 1 kcal/mol   Ea = 11 ± 1 kcal/mol  (loss of hydrogen bromide)
* CC1C[NH+](C([S-])Br)C1, energy change 16 ± 1 kcal/mol   Ea = 32 ± 1 kcal/mol  ([1,3] hydrogen shift)

**CC(=C=C=C=O)CS**
* CC1=C=CC(=O)SC1, energy change -13 ± 1 kcal/mol   Ea = 37 ± 1 kcal/mol
* C=C(C)C#CC(=O)S, energy change -14 ± 1 kcal/mol   Ea = 44 ± 1 kcal/mol  ([1,5] shift of a group)
* CC(C#CC#[O+])C[S-], energy change 39 ± 2 kcal/mol   Ea = 46 ± 1 kcal/mol  ([1,3] hydrogen shift)
* C/C(C#CC=O)=C\S, energy change -6 ± 1 kcal/mol   Ea = 56 ± 1 kcal/mol  ([1,5] hydrogen shift)
* O=C=C=C1CC1CS, energy change 15 ± 1 kcal/mol   Ea = 76 ± 2 kcal/mol